Isomers, calculated energies in kcal/mol (electronic energies, gas phase; best shapes found)

CSCC(C)=O < CSCCC=O < CS/C=C/CO < CSCC1CO1 < [CH2-]/[S+]=C\CCO
0.0, 7.8 ± 0.4, 16.8 ± 0.4, 29.0 ± 0.4, 50.0 ± 0.4

---

O=C(O)CSCc1ccc(Cl)cc1 < OC(O)=CSCc1ccc(Cl)cc1 < OC1=CSC[C@H]2C=CC(Cl)=C[C@@H]2O1
0.0, 17.8 ± 0.9, 51.9 ± 0.9

---

CC/C=C/SCc1ccc(Cl)cc1 < C=CCCSCc1ccc(Cl)cc1 < Clc1ccc(CSCC2CC2)cc1
0.0, 2.1 ± 0.9, 7.4 ± 0.9